Computed activation energies (gas phase, electronic energies; relative to separate molecules; closed-shell steps only)

**CC1(C=N)N=N1.CP1CC1=C=O**
1. CP1=CC=1C(=O)C(N)C1(C)N=N1; Ea = 38.6 ± 0.8 kcal/mol
2. CP(CC=C=O)C(=N)C1(C)N=N1; Ea = 75.4 ± 0.9 kcal/mol

**CC[C@H]1CC[C@]1(C)S**
1. CCCCCC(C)=S; Ea = 63.1 ± 0.6 kcal/mol
2. CCC(CC)C(C)=S; Ea = 64.7 ± 0.6 kcal/mol
3. CCC1=C(C)CC1.S; Ea = 65.8 ± 0.6 kcal/mol
4. CCC1CC=C1C.S; Ea = 67.7 ± 0.6 kcal/mol
5. C.CCC1CCC1=S; Ea = 90.3 ± 2.1 kcal/mol

**O/C=C1\CN1.O=C=C1SC1Br**
1. O=C1[C@H](O)[C@]2(CN2)[C@@]12S[C@@H]2Br; Ea = 10.8 ± 0.8 kcal/mol
2. O=C[C@]1(C(=O)[C@@H]2S[C@@H]2Br)CN1; Ea = 12.1 ± 0.8 kcal/mol

**CCC1O[SiH2]CC1=O**
1. C=C.OC1=CO[SiH2]C1; Ea = 62.5 ± 0.6 kcal/mol
2. C/C=C\C(=O)C[SiH2]O; Ea = 67.1 ± 0.6 kcal/mol
3. CCC1O[SiH2]C=C1O; Ea = 67.9 ± 0.6 kcal/mol
4. CCC1=C(O)C[SiH2]O1; Ea = 74.7 ± 0.6 kcal/mol
5. CCC(=O)C(=O)C[SiH3]; Ea = 78.4 ± 0.6 kcal/mol
6. CCCO[SiH2]C=C=O; Ea = 82.3 ± 0.6 kcal/mol
7. CC1CO[SiH2]CC1=O; Ea = 89.2 ± 0.6 kcal/mol
8. O[C@]12CC[C@H]1O[SiH2]C2; Ea = 90.6 ± 0.6 kcal/mol

**C1=CNCN2OCC=12**
1. C=NOCC#CC=N; Ea = 21.6 ± 0.6 kcal/mol

**C=CNC(F)F.C=NOCBr**
1. CN(C/C=N/C(F)F)OCBr; Ea = 44.7 ± 0.8 kcal/mol
2. CN(C/C=N\C(F)F)OCBr; Ea = 51.4 ± 0.8 kcal/mol
3. C=CN(CNOCBr)C(F)F; Ea = 55.9 ± 0.8 kcal/mol

**C[C@@H]1C2=C1[C@]2(Br)CS**
1. C[C@H]1C=C1[C@@]1(Br)CS1; Ea = 27.5 ± 0.6 kcal/mol

**C/C(=C\C(C)S)CN**
1. C=C(/C=C/C)CN.S; Ea = 49.3 ± 0.6 kcal/mol
2. C=C(/C=C\C)CN.S; Ea = 56.5 ± 0.6 kcal/mol
3. C[C@H]1S[C@@H]1[C@H](C)CN; Ea = 58.0 ± 0.6 kcal/mol
4. C/C=C/C(C)=C/N.S; Ea = 58.1 ± 0.6 kcal/mol
5. C[C@H](S)C[C@@]1(C)CN1; Ea = 75.9 ± 0.6 kcal/mol
6. C.C=C(/C=C/S)CN; Ea = 77.1 ± 2.1 kcal/mol

**C=C=C(N)N.CN1CC(O)=N1**
1. C=C=C(N)N.CN1CC(=O)N1; Ea = 8.6 ± 0.8 kcal/mol
2. C=C(C(=N)N)C1(O)CN(C)N1; Ea = 13.4 ± 0.8 kcal/mol
3. C=CC(=N)N.C[NH+]1C=C(O)[N-]1; Ea = 22.8 ± 0.8 kcal/mol

**C#CCSN.O=C1C/C1=C\F**
1. NSCC1=CC(F)C2=C(C2)O1; Ea = 27.3 ± 0.8 kcal/mol
2. NSC=C=CC1(O)C/C1=C\F; Ea = 27.5 ± 0.8 kcal/mol
3. C=C(CSN)C(F)C1=CC1=O; Ea = 31.0 ± 0.8 kcal/mol

**CC[C@]1(C)CC(=O)C[C@H]1C**
1. C=C(O)CC(C)C(=C)CC; Ea = 71.5 ± 0.4 kcal/mol
2. C=CC(C)(CC)CC(=C)O; Ea = 74.3 ± 0.4 kcal/mol

**Cn1cc(Br)sc1=N.S=C(Br)C1CP1**
1. C[n+]1cc(Br)sc1N.[S-]/C(Br)=C1\CP1; Ea = 23.5 ± 1.0 kcal/mol
2. CN1CC(Br)(S/C(Br)=C2\CP2)SC1=N; Ea = 44.3 ± 1.0 kcal/mol
3. Cn1cc(Br)s/c1=N\S[C@H](Br)[C@H]1CP1; Ea = 46.6 ± 1.0 kcal/mol
4. CN1C=C(Br)SC1NS/C(Br)=C1\CP1; Ea = 53.2 ± 1.0 kcal/mol